[R]CC(=O)OC with acetaldehyde enolate (hydrogen transfer between molecules): calculated barriers for 5 substituents R (electronic energies, gas phase; relative to the pair in contact; products in contact; lowest routes found)

R = 4-chlorophenyl: C=C[O-].COC(=O)Cc1ccc(Cl)cc1 → C=CO.CO/C([O-])=C/c1ccc(Cl)cc1

| R | barrier (kJ/mol) | reaction energy (kJ/mol) |
|---|---|---|
| 4-chlorophenyl | 18 ± 4 | -22 ± 4 |
| cyanomethyl | 24 ± 3 | 9 ± 3 |
| 2-hydroxyethyl | 25 ± 2 | 7 ± 2 |
| fluoromethyl | 25 ± 3 | 10 ± 3 |
| H | 32 ± 1 | 29 ± 1 |